Calculated relative energies of isomers, kcal/mol (electronic energies, gas phase; best shapes found)

CNC1=NOCOC1Br < CN/C(=C/Br)NOC=O < C/N=C1/NOCOC1Br
0.0, 3.7 ± 0.6, 9.8 ± 0.6

C#C[C@@H]1C=CC=C[C@H]1C=C=C < C#CC[C@H]1C=C[C@H](C#C)C=C1 < C#C[C@@H]1C=C[C@H]2C=C=C[C@H]2C1
0.0, 1.9 ± 0.5, 33.1 ± 2.0

C/C=N/CC#CO < C/C=[NH+]/CC#C[O-] < C/C=N/C=C\[C]O
0.0, 12.2 ± 0.5, 14.5 ± 0.5

O=C(O)C1=PCCC=C1 < O=C(O)C1=CC=CCP1 < O=C(O)[C@@H]1C=C[C@H]2CP21 < C=C/C=C\C(=P)C(=O)O < O=C(O)C1=[PH]=CC=CC1 < OC1=C2C=CC(CP2)O1
0.0, 1.1 ± 0.6, 3.5 ± 0.6, 27.2 ± 0.6, 36.2 ± 0.7, 58.4 ± 0.7

CC(C)(S)C(C)(S)PF < CPC(F)(S)C(C)(C)S < C[PH](S)=C(F)C(C)(C)S
0.0, 18.8 ± 0.6, 45.4 ± 0.7

C1=CC(c2ccco2)C=CC1 < C1=C(c2ccco2)C[C@@H]2C[C@H]12 < C1=C[C@@H]2[C@H](C1)[C@@H]2c1ccco1 < C1=C[C@@H]2C(=CC1)[C@@]21C=CCO1 < C1=C[C@@H]2[C@@H]3[C@H](C1)[C@H]1C=C[C@@]32O1
0.0, 5.4 ± 0.4, 10.8 ± 0.4, 51.0 ± 0.5, 55.2 ± 0.4

C/C=C(C=O)/C(C)=N/C=O < CC=C=C(C)N(C=O)C=O < CC#CC(C)O/C=N\C=O
0.0, 4.3 ± 0.7, 26.2 ± 0.7

Nc1ccc(C2C=CCC=C2)cc1 < Nc1ccc(C2=C[C@@H]3C[C@@H]3C2)cc1 < Nc1ccc([C@@H]2[C@@H]3C=CC[C@@H]32)cc1 < NC1=C[C@@H]2C3=C[C@H]1[C@H]1CC=C[C@@H]3[C@H]12
0.0, 7.0 ± 0.9, 11.4 ± 0.9, 64.5 ± 0.9

OB1O[C@@H]2CC=C[C@H]1C2 < OB(O)C1C=CCC=C1 < OB(O)C1C=CC=CC1 < OB(O)[C@@H]1[C@@H]2C=CC[C@@H]21 < OB(O)[C@@H]1C=C[C@H]2C[C@H]21
0.0, 2.6 ± 0.6, 3.3 ± 0.6, 16.1 ± 0.6, 16.9 ± 0.6

CN1C/C(=C/F)CC1=O < C=C1C/C(=N/C)OC1F < CN1C/C(=C/F)C=C1O < C[NH+]1C/C(=C/F)C=C1[O-]
0.0, 13.5 ± 0.6, 22.6 ± 0.6, 31.8 ± 0.6